Easiest reactions found, calculated (electronic energies, gas phase; products apart; machine-learned potential, ±0.4 kcal/mol)

reaction, barrier, reaction energy (kcal/mol)
C#CCC(O)CCC=C >> C[C@@H]1C=C=C[C@@H](O)CC1  50.1  -5.4
C#CCC(O)CCC=C >> C#CC[C@@H]1CC[C@@H](C)O1  56.4  -12.3
C#CCC(O)CCC=C >> C#CC.C=CCCC=O  91.8  14.3